Computed reactions, easiest found (gas phase, electronic energies; reactants and products apart; closed-shell steps only; from a machine-learned potential)

Reactions of CC[C@H]1[C@H](C)CN1C
  C/C=C/CC.C=NC   ΔE 15.6 ± 0.6 kcal/mol, barrier 63.0 ± 2.1 kcal/mol
  C=CC.CC/C=N\C   ΔE 16.3 ± 0.6 kcal/mol, barrier 66.6 ± 2.1 kcal/mol


Reactions of CC(C)C[C@]1(N)N[Si@H](N)CO1
  CC(C)CC1=N[SiH](N)CO1.N   ΔE 5.3 ± 0.8 kcal/mol, barrier 49.5 ± 0.8 kcal/mol


Reactions of CN1CSC1=O.NC1=NCS1
  CN(CS)C(=O)NC1=NCS1   ΔE -13.8 ± 0.8 kcal/mol, barrier 38.8 ± 0.8 kcal/mol
  CN1CSC1(O)NC1=NCS1   ΔE 8.8 ± 0.8 kcal/mol, barrier 45.4 ± 0.8 kcal/mol


Reactions of CC/C(=C(\F)C#N)C(O)SC
  CC/C(C=O)=C(\F)C#N.CS   ΔE 12.2 ± 0.8 kcal/mol, barrier 48.8 ± 0.8 kcal/mol
  C=S.CC/C(=C\O)C(F)C#N   ΔE 26.8 ± 0.8 kcal/mol, barrier 49.7 ± 0.8 kcal/mol
  CC/C(C(F)=C=N)=C(\O)SC   ΔE 26.7 ± 0.8 kcal/mol, barrier 62.8 ± 0.8 kcal/mol
  CCC1=C(F)C(=N)OC1SC   ΔE -9.7 ± 0.8 kcal/mol, barrier 71.6 ± 0.8 kcal/mol
  CC/C=C(\F)C#N.CSC=O   ΔE 6.9 ± 0.8 kcal/mol, barrier 92.1 ± 0.8 kcal/mol
  C/C=C(\C(F)=C=N)C(O)SC   ΔE 29.3 ± 0.8 kcal/mol, barrier 98.3 ± 0.8 kcal/mol
  CSC(O)C1(C(F)=C=N)CC1   ΔE 36.5 ± 0.8 kcal/mol, barrier 99.6 ± 0.8 kcal/mol


Reactions of BN1CCCC1
  [BH3-][N+]1=CCCC1   ΔE 21.9 ± 0.4 kcal/mol, barrier 54.0 ± 0.4 kcal/mol
  BNCCC=C   ΔE 10.8 ± 0.4 kcal/mol, barrier 95.6 ± 0.4 kcal/mol


Reactions of C=C=C1[C@@H](N)O[C@H]1N
  C=C=C=CN.NC=O   ΔE 0.3 ± 0.6 kcal/mol, barrier 38.1 ± 0.6 kcal/mol


Reactions of CS/C(C)=C\S
  C.CC(=S)C=S   ΔE 15.0 ± 0.4 kcal/mol, barrier 58.7 ± 0.4 kcal/mol
  CS/C=C(/C)S   ΔE -1.0 ± 0.4 kcal/mol, barrier 59.6 ± 2.0 kcal/mol
  CSC(C)C=S   ΔE 0.0 ± 0.4 kcal/mol, barrier 62.1 ± 0.4 kcal/mol
  CC(C)(S)C=S   ΔE -1.8 ± 0.4 kcal/mol, barrier 62.1 ± 0.4 kcal/mol
  CC(C)([S-])C=[SH+]   ΔE 41.5 ± 0.4 kcal/mol, barrier 64.3 ± 0.4 kcal/mol
  C=C(C=S)SC.[H][H]   ΔE 33.1 ± 0.4 kcal/mol, barrier 77.8 ± 0.4 kcal/mol
  C=C=CS.CS   ΔE 39.5 ± 0.4 kcal/mol, barrier 86.8 ± 0.4 kcal/mol


Reactions of CCC(Cl)C1=COC1=N
  CCC(Cl)C(=C=N)C=O   ΔE -14.7 ± 0.6 kcal/mol, barrier 12.6 ± 0.6 kcal/mol
  C#CC(Cl)CC.N=C=O   ΔE -1.1 ± 0.6 kcal/mol, barrier 56.3 ± 0.6 kcal/mol